Isomers by computed energy, kcal/mol (gas phase, no zero-point energy; best shapes found; machine-learned potential, ±0.7 kcal/mol)

CC(=O)[C@H](O)[C@H](C)[C@H](C)N  0
C/C(O)=C(\O)[C@H](C)[C@H](C)N  11
C=C(O)[C@H](O)[C@H](C)[C@H](C)N  11